Calculated reactions, lowest barriers found (electronic energies, gas phase; from a machine-learned potential)

C[C@H]1[C@@H]2C[C@@H](C2)N1N
1. C=CC(C)N(N)C=C; activation energy 51.3 ± 2.1 kcal/mol; reaction energy +2.7 ± 0.6 kcal/mol
2. C[C@H]1C=C[C@@H](C)N1N; activation energy 71.7 ± 2.1 kcal/mol; reaction energy -11.5 ± 0.6 kcal/mol
3. CC(N=N)C1CCC1; activation energy 107.0 ± 2.1 kcal/mol; reaction energy -1.5 ± 0.6 kcal/mol